Computed reactant, transition state and product (electronic energies, gas phase; ±3 kJ/mol)

C=CC(=C)C(O)(CC)SC → C=C/C(C)=C(\O)CC.C=S

Start (Å)
C -1.696 -1.617 2.407
C -1.060 -0.548 1.921
C -0.290 -0.553 0.665
C 0.406 -1.627 0.268
C -0.259 0.752 -0.094
O -1.524 1.361 0.072
C 0.094 0.643 -1.573
C -0.944 -0.120 -2.387
S 0.907 1.886 0.788
C 2.505 1.137 0.443
H -1.706 -2.558 1.873
H -2.234 -1.566 3.341
H -1.115 0.396 2.445
H 0.447 -2.509 0.889
H 0.941 -1.655 -0.670
H -1.471 2.242 -0.311
H 1.078 0.189 -1.687
H 0.186 1.665 -1.951
H -0.661 -0.132 -3.438
H -1.921 0.351 -2.301
H -1.040 -1.149 -2.046
H 2.492 0.083 0.719
H 3.226 1.657 1.070
H 2.793 1.254 -0.599

Saddle point (Å), 149 kJ/mol above the start
C -1.203 -1.547 2.618
C -1.104 -0.457 1.846
C -0.384 -0.399 0.577
C 0.699 -1.270 0.283
C -0.503 0.760 -0.222
O -1.588 1.558 0.056
C -0.085 0.770 -1.672
C -1.049 -0.033 -2.541
S 1.128 1.844 0.786
C 2.434 0.797 0.623
H -0.755 -2.492 2.342
H -1.752 -1.514 3.546
H -1.604 0.452 2.149
H 0.836 -2.112 0.952
H 0.879 -1.521 -0.756
H -1.481 2.385 -0.422
H 0.931 0.390 -1.764
H -0.047 1.810 -2.000
H -0.772 0.045 -3.592
H -2.067 0.335 -2.429
H -1.041 -1.085 -2.261
H 1.686 -0.484 0.497
H 2.981 0.546 1.525
H 3.015 0.804 -0.294

Product (Å), 70 kJ/mol from the start
C -0.690 -1.260 2.895
C -1.018 -0.420 1.904
C -0.442 -0.450 0.565
C 0.604 -1.483 0.277
C -0.846 0.451 -0.358
O -1.844 1.331 -0.015
C -0.360 0.591 -1.766
C -1.349 0.021 -2.784
S 1.574 2.062 0.907
C 3.008 1.335 0.846
H 0.038 -2.049 2.768
H -1.150 -1.165 3.868
H -1.751 0.352 2.094
H 0.228 -2.481 0.501
H 0.927 -1.478 -0.760
H -1.902 2.005 -0.695
H 0.611 0.116 -1.880
H -0.195 1.656 -1.958
H -1.002 0.197 -3.801
H -2.332 0.480 -2.678
H -1.466 -1.051 -2.640
H 1.483 -1.323 0.907
H 3.455 0.883 1.725
H 3.576 1.261 -0.077

Changing bonds at start, saddle and product (Å; atoms numbered as listed): C5–S9 1.85, 2.20, 3.17; C10–H22 1.09, 1.49, 3.07; C4–H22 2.74, 1.28, 1.09


CC1(O)CC(=C(F)F)O1 → CC(=O)CC(=O)C(F)F

Start (Å)
C -1.008 -1.720 0.263
C -0.858 -0.271 -0.100
O -2.098 0.229 -0.431
C 0.336 0.107 -1.014
C 0.865 0.739 0.229
C 1.983 1.327 0.615
F 3.011 1.526 -0.192
F 2.215 1.791 1.825
O -0.254 0.491 1.005
H -0.042 -2.133 0.541
H -1.691 -1.808 1.105
H -1.409 -2.272 -0.583
H -2.017 1.177 -0.566
H 0.902 -0.726 -1.421
H 0.067 0.801 -1.807

Saddle point (Å), 151 kJ/mol above the start
C -1.386 -1.783 -0.068
C -0.732 -0.473 -0.199
O -1.417 0.573 0.044
C 0.649 -0.262 -0.757
C 1.134 0.470 0.479
C 1.246 1.837 0.393
F 1.668 2.438 -0.736
F 1.508 2.607 1.442
O 0.860 -0.240 1.506
H -0.703 -2.447 0.459
H -2.334 -1.702 0.450
H -1.534 -2.187 -1.073
H -0.742 1.337 0.095
H 1.169 -1.208 -0.871
H 0.617 0.296 -1.695

Product (Å), -125 kJ/mol from the start
C -1.605 -1.626 -0.908
C -0.910 -0.547 -0.128
O -1.507 0.300 0.496
C 0.608 -0.584 -0.138
C 1.172 0.409 0.846
C 0.963 1.900 0.550
F 0.663 2.077 -0.762
F 2.107 2.568 0.803
O 1.745 0.088 1.854
H -1.461 -2.577 -0.393
H -2.667 -1.409 -0.976
H -1.172 -1.724 -1.902
H 0.159 2.314 1.155
H 0.964 -1.579 0.123
H 0.944 -0.351 -1.150

Changing bonds at start, saddle and product (Å; atoms numbered as listed): C2–O9 1.47, 2.34, 3.37; O3–H13 0.96, 1.02, 2.70; C6–H13 4.17, 2.07, 1.09


C/C=C1/CC1(C=S)N=O → C/C=C1/CON=C1C=S ([1,3] shift of a group)

Start (Å)
C 2.013 -1.109 0.153
C 0.576 -1.404 0.444
C -0.407 -0.552 0.221
C -1.787 -0.132 0.203
C -0.672 0.820 -0.294
C -0.294 1.962 0.544
S 0.108 3.443 0.034
N -0.482 0.998 -1.745
O -1.184 0.294 -2.427
H 2.400 -1.797 -0.598
H 2.621 -1.234 1.049
H 2.134 -0.092 -0.213
H 0.326 -2.377 0.851
H -2.276 0.151 1.126
H -2.420 -0.497 -0.597
H -0.311 1.736 1.610

Saddle point (Å), 102 kJ/mol above the start
C 1.871 -1.027 0.293
C 0.413 -1.266 0.473
C -0.556 -0.436 0.021
C -1.941 -0.503 0.257
C -0.364 0.929 -0.504
C 0.047 1.972 0.365
S 0.569 3.453 -0.119
N -0.689 1.225 -1.847
O -0.974 0.196 -2.472
H 2.364 -1.929 -0.069
H 2.346 -0.761 1.240
H 2.053 -0.216 -0.411
H 0.101 -2.162 0.999
H -2.350 -0.943 1.157
H -2.620 -0.032 -0.437
H 0.077 1.705 1.419

Product (Å), -171 kJ/mol from the start
C 1.554 -0.701 1.332
C 0.232 -1.066 0.733
C -0.508 -0.338 -0.112
C -1.803 -0.763 -0.744
C -0.275 0.981 -0.705
C 0.750 1.961 -0.352
S 1.449 3.003 -1.374
N -1.165 1.287 -1.595
O -2.083 0.270 -1.715
H 2.197 -1.578 1.374
H 1.436 -0.342 2.357
H 2.071 0.064 0.761
H -0.167 -2.034 1.017
H -1.733 -1.712 -1.272
H -2.635 -0.794 -0.040
H 1.026 1.968 0.699

Changing bonds at start, saddle and product (Å; atoms numbered as listed): C4–C5 1.55, 2.26, 2.32; C4–O9 2.73, 2.98, 1.44